Calculated reactions, lowest barriers found (electronic energies, gas phase; products apart; ±3 kJ/mol)

Start: C/C=N/C(=C=C(C)F)CN
1. CC#C/C(CN)=N\C(C)F; barrier 205 kJ/mol; reaction energy -36 kJ/mol  ([1,5] shift of a group)
2. CC(F)=C=C1CNC(C)N1; barrier 213 kJ/mol; reaction energy -47 kJ/mol
3. C/C=N/C#CC(C)F.C=N; barrier 229 kJ/mol; reaction energy 110 kJ/mol
4. C=C/N=C(\C=C(/C)F)CN; barrier 231 kJ/mol; reaction energy -66 kJ/mol  ([1,5] hydrogen shift)
5. C/C=N/C1(/C=C(\C)F)CN1; barrier 264 kJ/mol; reaction energy -26 kJ/mol
6. C=C=C=C(CN)/N=C/C.F; barrier 268 kJ/mol; reaction energy 82 kJ/mol  (loss of hydrogen fluoride)
7. C/C=N/C1=CC(C)(F)NC1; barrier 283 kJ/mol; reaction energy -148 kJ/mol
8. CC(C)/N=C(\C#CF)CN; barrier 345 kJ/mol; reaction energy 77 kJ/mol  ([1,5] shift of a group)